Easiest reactions found, calculated (gas phase, no zero-point energy; relative to separate molecules; products apart, ions in contact; closed-shell steps only; machine-learned potential)

product, barrier, reaction energy (kcal/mol)

C1=NN2CN12.O=C1[C@@H](O)[C@@H]1S
O=C1[C@@H](O)[C@@H]1S[C@H]1N=NCN1	31.8 ± 0.8	-75.8 ± 0.8

* * *

C/C=C(\OC)OCC
C=C.CCC(=O)OC	38.0 ± 0.3	-10.8 ± 0.3  (loss of ethylene)
CCOC(=O)C(C)C	51.3 ± 2.0	-39.7 ± 0.3  ([1,3] shift of a group)
C/C=C(/O)OC.C=C	70.5 ± 0.3	18.2 ± 0.3  (loss of ethylene)
CC#COC.CCO	83.9 ± 0.3	42.5 ± 0.3  (loss of ethanol)

* * *

C[C@@]1(NO)OCCC[C@@H]1N
C/C(=N\O)C(N)CCCO	56.7 ± 0.7	4.2 ± 0.7
C=CC[C@H](N)[C@@](C)(O)NO	85.5 ± 0.7	12.0 ± 0.7

* * *

C=C=C/C(C)=C(/C)F
C=C1C=C(C)C1(C)F	41.2 ± 0.6	-9.3 ± 0.6  (ring closure (ring of 4))
C#C/C=C(/C)C(C)F	54.1 ± 0.6	-2.0 ± 0.6  ([1,5] hydrogen shift)

* * *

CC1=C(/C([SiH3])=C/N)CC1
C=C(C)C(=C)/C([SiH3])=C/N	36.5 ± 0.6	-4.0 ± 0.6  (ring opening)
C=C1CC/C1=C(\[SiH3])CN	46.8 ± 0.7	9.8 ± 0.6  ([1,5] hydrogen shift)
CC1=C(C([SiH3])C=N)CC1	61.0 ± 0.6	4.9 ± 0.6  ([1,3] hydrogen shift)
CC1CC/C1=C(\[SiH3])C=N	79.0 ± 2.1	0.0 ± 0.6  ([1,5] hydrogen shift)

* * *

CC12N=CN1S2.SC[SiH]1CO1
CC1=NCN1S[Si]1(CS)CO1	18.4 ± 0.8	-61.6 ± 0.8

* * *

OCC1(O)NC=C(F)CO1
C=C(F)C=N.O=C(O)CO	42.4 ± 0.7	4.3 ± 0.7  (retro-[4+2] cycloaddition)
O=C(CO)N/C=C(/F)CO	43.5 ± 0.7	-5.1 ± 0.7
OC/C(O)=N/C=C(/F)CO	44.7 ± 0.7	8.2 ± 0.7
N=CC(F)COC(=O)CO	49.3 ± 0.7	-3.4 ± 0.7
O.OCC1=NC=C(F)CO1	55.7 ± 0.7	11.1 ± 0.7  (loss of water)
O.O/C=C1/NC=C(F)CO1	62.9 ± 0.7	25.7 ± 0.7  (loss of water)
OC[C@@]12NC[C@@](F)(CO1)O2	73.2 ± 0.7	-1.6 ± 0.7

* * *

C1=C2CP12.CNC(O)N=O
C1=C[P-]C1.CNC(O)=[N+]=O	9.9 ± 2.1	-34.6 ± 2.1

* * *

C=CCC(O)OC(C)(C)O
C=CC.CC(C)(O)OC=O	45.1 ± 0.4	0.5 ± 0.4  (loss of propene)
C=CCC(O)O.CC(C)=O	45.6 ± 0.4	8.3 ± 0.4  (loss of acetone)
C=CCC=O.CC(C)(O)O	48.0 ± 0.4	12.5 ± 0.4
C=CCC(O)OC(=C)C.O	67.5 ± 0.4	18.9 ± 0.4  (loss of water)
CC(C)(O)OC1CCCO1	75.0 ± 0.4	-8.9 ± 0.4
C.C=CCC(O)OC(C)=O	81.4 ± 0.4	-5.3 ± 0.4  (loss of methane)

* * *

N=C=C=C=N/N=C1\CO1
C=O.[C-]#[N+]N=C=C=C=N	44.3 ± 0.7	17.3 ± 0.7  (retro-[2+1] cycloaddition)
C(=N/N=C1\CO1)=C1C=N1	61.0 ± 0.6	31.5 ± 0.6

* * *

C=C(N)C1=NCC1
C=NC(=C)C(=C)N	36.6 ± 0.5	1.7 ± 0.5  (ring opening)
C=C([NH-])C1=[NH+]CC1	42.7 ± 0.5	38.5 ± 0.5  ([1,4] hydrogen shift)
[CH-]=C([NH3+])C1=NCC1	72.4 ± 0.5	62.7 ± 0.5  ([1,3] hydrogen shift)
C/C(N)=C1\CC=N1	81.2 ± 0.5	4.6 ± 0.5  ([1,5] hydrogen shift)
CC(=[NH2+])C1=CC[N-]1	86.9 ± 0.8	47.3 ± 2.1  ([1,4] hydrogen shift)

* * *

N=C1CCCCN1N
C=CCC/C(N)=N/N	72.7 ± 0.6	13.3 ± 0.6
N=CCCC/C=N/N	91.5 ± 0.6	20.6 ± 0.6